Easiest reactions found, calculated (gas phase, no zero-point energy; relative to separate molecules; products apart, ions in contact; closed-shell steps only; machine-learned potential)

reactant: C#CC(C)(C)NC(C)(C)C
product: C#C.C=C(C)NC(C)(C)C
barrier: 265 ± 3 kJ/mol
reaction energy: +82 ± 3 kJ/mol

reactant: C#CC(C)(C)NC(C)(C)C
product: C#CC(=C)C.CC(C)(C)N
barrier: 282 ± 3 kJ/mol
reaction energy: +48 ± 3 kJ/mol

reactant: C#CC(C)(C)NC(C)(C)C
product: C.C#CC(C)(C)N=C(C)C
barrier: 399 ± 9 kJ/mol
reaction energy: +44 ± 3 kJ/mol

reactant: C#CC(C)(C)NC(C)(C)C
product: C=C1CC1(C)NC(C)(C)C
barrier: 426 ± 3 kJ/mol
reaction energy: +14 ± 3 kJ/mol


reactant: C=C=C(S)C(=C)C
product: C=C1CC(C)=C1S
barrier: 138 ± 2 kJ/mol
reaction energy: -34 ± 2 kJ/mol

reactant: C=C=C(S)C(=C)C
product: C=C1SC1=C(C)C
barrier: 180 ± 2 kJ/mol
reaction energy: -10 ± 2 kJ/mol

reactant: C=C=C(S)C(=C)C
product: C#CC(S)=C(C)C
barrier: 205 ± 2 kJ/mol
reaction energy: -3 ± 2 kJ/mol

reactant: C=C=C(S)C(=C)C
product: C=C(C)C1=C(C)S1
barrier: 230 ± 2 kJ/mol
reaction energy: +28 ± 2 kJ/mol

reactant: C=C=C(S)C(=C)C
product: C=C1CC(C)C1=S
barrier: 253 ± 9 kJ/mol
reaction energy: -50 ± 2 kJ/mol


reactant: C#CCNF.C=NC1OCP1
product: FNC/C=C/C/N=C1/OCP1
barrier: 113 ± 3 kJ/mol
reaction energy: -213 ± 3 kJ/mol

reactant: C#CCNF.C=NC1OCP1
product: C=C(C/N=C1/OCP1)CNF
barrier: 129 ± 3 kJ/mol
reaction energy: -216 ± 3 kJ/mol


reactant: N=CCC1CC1.c1c[nH]cn1
product: C1=N[C@@H]2N[C@H]1[C@@H](CC1CC1)N2
barrier: 144 ± 3 kJ/mol
reaction energy: +24 ± 3 kJ/mol

reactant: N=CCC1CC1.c1c[nH]cn1
product: N=C(CC1CC1)C1N=CCN1
barrier: 235 ± 3 kJ/mol
reaction energy: -8 ± 3 kJ/mol

reactant: N=CCC1CC1.c1c[nH]cn1
product: C1=NC=[NH+]C1.[NH-]/C=C/C1CC1
barrier: 257 ± 9 kJ/mol
reaction energy: +256 ± 9 kJ/mol

reactant: N=CCC1CC1.c1c[nH]cn1
product: N=CCC1(C2N=CCN2)CC1
barrier: 301 ± 3 kJ/mol
reaction energy: +13 ± 3 kJ/mol

reactant: N=CCC1CC1.c1c[nH]cn1
product: N[C@@H](CC1CC1)[C@@H]1N=C=CN1
barrier: 307 ± 3 kJ/mol
reaction energy: +239 ± 3 kJ/mol


reactant: C/C=C(\C)C(C)(Cl)CO
product: C=O.CC/C(C)=C(/C)Cl
barrier: 198 ± 3 kJ/mol
reaction energy: +84 ± 3 kJ/mol

reactant: C/C=C(\C)C(C)(Cl)CO
product: C/C=C(\C)C(C)Cl.C=O
barrier: 393 ± 3 kJ/mol
reaction energy: +83 ± 3 kJ/mol


reactant: CCCC=N.NO
product: CCCC(N)ON
barrier: 146 ± 2 kJ/mol
reaction energy: -80 ± 2 kJ/mol

reactant: CCCC=N.NO
product: CCCC(O)NN
barrier: 260 ± 9 kJ/mol
reaction energy: -134 ± 2 kJ/mol

reactant: CCCC=N.NO
product: CCC.N=CON
barrier: 356 ± 2 kJ/mol
reaction energy: -18 ± 2 kJ/mol


reactant: C#[N+][O-].CC(=N)c1ccc(Cl)cc1
product: CC1(c2ccc(Cl)cc2)NC=NO1
barrier: 78 ± 4 kJ/mol
reaction energy: -165 ± 4 kJ/mol

reactant: C#[N+][O-].CC(=N)c1ccc(Cl)cc1
product: CC(=N)[C@]12C=C[C@](Cl)(C=C1)C=[N+]2[O-]
barrier: 171 ± 4 kJ/mol
reaction energy: +66 ± 4 kJ/mol


reactant: C=C[C@]12C[C@@]1(C)C2
product: C=CC(=C)C(=C)C
barrier: 164 ± 1 kJ/mol
reaction energy: -98 ± 1 kJ/mol

reactant: C=C[C@]12C[C@@]1(C)C2
product: C/C=C1\C=C(C)C1
barrier: 261 ± 1 kJ/mol
reaction energy: -73 ± 1 kJ/mol


reactant: O=C1S[C@@H](Cl)C[C@]1(S)Cl
product: O[C@@]1(Cl)S[C@@H](Cl)CC1=S
barrier: 114 ± 3 kJ/mol
reaction energy: +60 ± 3 kJ/mol

reactant: O=C1S[C@@H](Cl)C[C@]1(S)Cl
product: O[C@]12S[C@@H](Cl)C[C@@]1(Cl)S2
barrier: 133 ± 3 kJ/mol
reaction energy: +89 ± 3 kJ/mol

reactant: O=C1S[C@@H](Cl)C[C@]1(S)Cl
product: [O-]C1=C([SH+]Cl)CC(Cl)S1
barrier: 192 ± 3 kJ/mol
reaction energy: +112 ± 3 kJ/mol

reactant: O=C1S[C@@H](Cl)C[C@]1(S)Cl
product: Cl.O=C1SC(Cl)CC1=S
barrier: 195 ± 3 kJ/mol
reaction energy: +65 ± 3 kJ/mol

reactant: O=C1S[C@@H](Cl)C[C@]1(S)Cl
product: O=C(Cl)C(S)(Cl)CC=S
barrier: 196 ± 3 kJ/mol
reaction energy: +96 ± 3 kJ/mol

reactant: O=C1S[C@@H](Cl)C[C@]1(S)Cl
product: Cl.O=C1SC(Cl)C=C1S
barrier: 210 ± 3 kJ/mol
reaction energy: +34 ± 3 kJ/mol

reactant: O=C1S[C@@H](Cl)C[C@]1(S)Cl
product: O=C1S[C@]1(Cl)C[C@@H](S)Cl
barrier: 214 ± 3 kJ/mol
reaction energy: +119 ± 3 kJ/mol

reactant: O=C1S[C@@H](Cl)C[C@]1(S)Cl
product: Cl.O=C1SC=CC1(S)Cl
barrier: 222 ± 3 kJ/mol
reaction energy: +78 ± 3 kJ/mol

reactant: O=C1S[C@@H](Cl)C[C@]1(S)Cl
product: O=C=C(Cl)CC(Cl)SS
barrier: 325 ± 9 kJ/mol
reaction energy: +125 ± 3 kJ/mol


reactant: N=C(CC1CC1)c1ccc(F)cc1
product: N=C1C[C@@H]2C[C@@H]2[C@H]2C=C1CC=C2F
barrier: 451 ± 4 kJ/mol
reaction energy: +204 ± 4 kJ/mol


reactant: CC(Cl)c1ncon1.CC1=CC1S
product: C=C1[C@@H]([C@@H]2NC([C@H](C)Cl)=NO2)[C@H]1S
barrier: 152 ± 4 kJ/mol
reaction energy: -40 ± 4 kJ/mol

reactant: CC(Cl)c1ncon1.CC1=CC1S
product: CC1=C[C@@]1(S)[C@@H]1N=C([C@H](C)Cl)NO1
barrier: 275 ± 4 kJ/mol
reaction energy: +10 ± 4 kJ/mol


reactant: N=CCCl.O
product: NC(O)CCl
barrier: 180 ± 1 kJ/mol
reaction energy: -68 ± 2 kJ/mol

reactant: N=CCCl.O
product: Cl.N=CCO
barrier: 244 ± 2 kJ/mol
reaction energy: +14 ± 2 kJ/mol

reactant: N=CCCl.O
product: ONCCCl
barrier: 362 ± 2 kJ/mol
reaction energy: +101 ± 1 kJ/mol

reactant: N=CCCl.O
product: CCl.N=CO
barrier: 362 ± 2 kJ/mol
reaction energy: -12 ± 2 kJ/mol

reactant: N=CCCl.O
product: N=C(O)CCl.[H][H]
barrier: 363 ± 1 kJ/mol
reaction energy: +27 ± 2 kJ/mol